Computed reactant, transition state and product (electronic energies, gas phase; from a machine-learned potential, ±0.7 kcal/mol)

C[C@@](F)(Br)N[C@@H]1CC1(O)O → C/C(F)=[NH+]/C1CC1(O)O.[Br-] (dissociation)

Start (Å)
C 2.741 0.951 0.467
C 1.244 1.015 0.592
F 0.868 0.774 1.875
Br 0.695 2.945 0.282
N 0.588 0.121 -0.258
C -0.842 0.131 -0.269
C -1.567 -0.682 0.798
C -1.562 -1.133 -0.613
O -0.868 -2.299 -0.875
O -2.684 -0.942 -1.404
H 3.193 1.662 1.150
H 3.060 -0.060 0.715
H 3.047 1.198 -0.547
H 0.985 0.159 -1.185
H -1.324 1.050 -0.583
H -0.935 -1.223 1.483
H -2.476 -0.259 1.196
H -0.623 -2.287 -1.806
H -3.320 -1.623 -1.169

Saddle point (Å), 18.1 kcal/mol above the start
C 2.742 0.812 0.686
C 1.284 0.633 0.756
F 0.747 0.748 1.932
Br 1.058 3.055 -0.972
N 0.529 0.206 -0.193
C -0.904 0.167 -0.106
C -1.538 -0.860 0.818
C -1.590 -1.042 -0.655
O -0.827 -2.084 -1.149
O -2.744 -0.776 -1.355
H 2.993 1.753 1.166
H 3.207 -0.017 1.225
H 3.067 0.846 -0.346
H 0.920 0.407 -1.113
H -1.353 1.143 -0.234
H -0.870 -1.508 1.365
H -2.436 -0.547 1.326
H -0.711 -1.932 -2.094
H -3.355 -1.505 -1.212

Product (Å), -1.0 kcal/mol from the start
C 2.688 0.748 0.845
C 1.232 0.599 1.021
F 0.800 0.498 2.257
Br 1.388 0.541 -2.764
N 0.396 0.556 0.071
C -1.024 0.368 0.191
C -1.573 -0.907 0.814
C -1.606 -0.707 -0.668
O -0.768 -1.517 -1.381
O -2.792 -0.347 -1.280
H 3.025 1.634 1.380
H 3.183 -0.121 1.277
H 2.919 0.825 -0.215
H 0.802 0.617 -0.958
H -1.582 1.285 0.305
H -0.856 -1.622 1.185
H -2.490 -0.797 1.372
H -0.291 -0.992 -2.055
H -3.228 -1.160 -1.553

Changing bonds at start, saddle and product (Å; atoms numbered as listed): C2–Br4 2.03, 2.98, 3.79